Substituent effects on [R]C=O with silane (addition), computed (gas phase, no zero-point energy; relative to separate molecules; lowest routes found; ±0.4 kcal/mol)

R = methylsulfinyl: CS(=O)C=O.[SiH4] → CS(=O)CO[SiH3]

R,barrier relative to R = H / kcal/mol,reaction energy / kcal/mol
chloromethyl,-0.7,-43.8
cyano,2.2,-46.9
methylsulfinyl,-2.4,-46.5
chloro,5.1,-36.8
4-methylphenyl,2.7,-36.9
methyl,1.3,-40.7
dimethylamino,-0.3,-24.2
isopropyl,-0.5,-41.2
vinyl,3.9,-37.8
propynyl,3.7,-41.2
amino,3.5,-26.3
cyanomethyl,0.0,-44.2
4-cyanophenyl,2.5,-38.8
carboxymethyl,1.1,-43.4
H,0.0,-45.9
aminomethyl,-0.5,-41.5
4-pyridyl,2.4,-39.5
tert-butyl,-0.8,-41.4
bromo,3.8,-37.7
nitro,0.0,-47.7
2-furyl,3.0,-38.6
trimethylsilyl,-3.5,-46.3
(R = H: 34.0 kcal/mol)